Isomers by computed energy, eV (gas phase, no zero-point energy; best shapes found)

CC(=O)C1=C[C@H](C)[C@@H](F)C1 < C=C(O)C1=C[C@H](C)[C@@H](F)C1 < C/C(O)=C1/C[C@H](F)[C@H]2C[C@@H]12 < C[C@@H]1[C@@H](F)CC2=C(O)C[C@@H]21
0.00, 0.43 ± 0.03, 0.82 ± 0.03, 1.38 ± 0.03

C=CC(=O)C(C)=S < C=C(C=O)C(C)=S < CC1=C(CC=O)S1 < CC(=S)[C@]12C[C@H]1O2
0.00, 0.04 ± 0.02, 1.23 ± 0.02, 2.20 ± 0.02

C=NNC1CC(=O)C2(CC2)O1 < C=N/N=C/CC1=C(O)CCO1 < C=NNC1CC2=C(CCO2)O1
0.00, 0.07 ± 0.03, 0.50 ± 0.03

CC#CCC([O-])(F)F < C/C(F)=[C-]/CC(=O)F < C/[C-]=C(\F)CC(=O)F < C[C-]=C=CC(O)(F)F
0.00, 0.91 ± 0.02, 1.13 ± 0.02, 1.34 ± 0.03

C/C=C([S-])\C(O)=[NH+]/C < C/C=C([S-])\C(O)=[NH+]\C < CN/C(O)=C1\SC1C < C[NH2+]/C([O-])=C1\SC1C
0.00, 0.02 ± 0.03, 0.43 ± 0.02, 1.15 ± 0.02

C=C(C=O)SS < O=CC(=S)CS < C=C1SOC1S ≈ SC[C-]1C2O[S+]12
0.00, 0.18 ± 0.02, 1.41 ± 0.02, 1.41 ± 0.02

N[C@]12C(=S)[C@@H]3C=C[C@H]1[C@H]2C3 < C=C[C@]12S[C@H]1C=CC=C2N < C=CC1(N)C=CC=CC1=S < C=C1[C@H]2C=CC[C@]1(N)C2=S
0.00, 0.15 ± 0.03, 0.41 ± 0.03, 0.98 ± 0.03

C/N=C1/SCN(N)C1=S < C=N[C@]12SCN(N)[C@H]1S2 < C/N=c1/sc[n+](N)[c-]1S < C=[S+]/C(=N/C)C(=S)N[NH-]
0.00, 0.82 ± 0.03, 1.22 ± 0.03, 2.71 ± 0.09

CN(C=O)C(CF)CCO < CNCC(F)CCOC=O < CNC(CF)CCOC=O < C[NH2+]C([CH-]F)CCOC=O
0.00, 0.04 ± 0.03, 0.13 ± 0.03, 3.04 ± 0.03

C=C(C)C1=NC1OC < COC1=NC1=C(C)C < C=C(C)C(=N)[C]OC
0.00, 0.30 ± 0.02, 1.07 ± 0.02